Easiest reactions found, calculated (electronic energies, gas phase; reactants and products apart; closed-shell steps only)

# CNOC(N)CCCC(C)C
- C=N.CC(C)CCCC(N)O: barrier 68.9 ± 0.8 kcal/mol   energy change -15.4 ± 0.8 kcal/mol
- C=CC(C)C.CNOC(C)N: barrier 99.8 ± 2.1 kcal/mol   energy change +22.6 ± 0.8 kcal/mol
- CCCC(C)C.CNOC=N: barrier 107.0 ± 0.8 kcal/mol   energy change +14.8 ± 0.8 kcal/mol

# B1CC1.CP1CNO1
- CCBCP1CNO1: barrier 13.1 ± 0.6 kcal/mol   energy change -44.2 ± 0.6 kcal/mol

# C=CC(OC)O/C=C\C(C)=O
- CO/C=C/CC(C=O)C(C)=O: barrier 25.7 ± 0.5 kcal/mol   energy change -12.9 ± 0.4 kcal/mol  ([3,3] sigmatropic shift)

# C#C/C=C/OC(C=C)B(O)O
- C#CC(C=O)C/C=C\B(O)O: barrier 30.2 ± 0.8 kcal/mol   energy change -15.6 ± 0.8 kcal/mol  ([3,3] sigmatropic shift)